Lowest calculated barriers found (electronic energies, gas phase; relative to separate molecules; products apart, ions in contact; closed-shell steps only)

Reactions of CC(C)/C(S)=C/CF

| product | barrier (kcal/mol) | reaction energy (kcal/mol) |
|---|---|---|
| C=CC(=S)C(C)C.F | 30.6 ± 0.6 | 6.7 ± 0.6 |
| CC(C)C(=S)CCF | 55.1 ± 0.6 | -3.6 ± 0.6 |
| C=CC(F)(S)C(C)C | 60.6 ± 0.6 | -1.4 ± 0.6 |
| CCC.FCC=C=S | 71.3 ± 0.6 | 25.9 ± 0.6 |
| CC(C)=C=CCF.S | 82.8 ± 0.6 | 31.3 ± 0.6 |

Reactions of CS/C=C1\CS1.OC(O)(O)CS

| product | barrier (kcal/mol) | reaction energy (kcal/mol) |
|---|---|---|
| CS[C@@H](OC(O)(O)CS)[C@H]1CS1 | 45.2 ± 0.8 | -22.8 ± 0.8 |

Reactions of C/C=N/C1=C(S)CC1

| product | barrier (kcal/mol) | reaction energy (kcal/mol) |
|---|---|---|
| CC/N=C1/CCC1=S | 30.1 ± 0.6 | 1.9 ± 0.6 |
| C=C(S)C(=C)/N=C/C | 37.2 ± 0.6 | -2.6 ± 0.6 |
| C=C/N=C1/CCC1S | 65.8 ± 0.6 | 4.8 ± 0.6 |
| CC/N=C1/CC=C1S | 87.8 ± 0.6 | 6.4 ± 0.6 |

Reactions of NCCC(O)CO

| product | barrier (kcal/mol) | reaction energy (kcal/mol) |
|---|---|---|
| NC/C=C/CO.O | 70.8 ± 0.5 | 17.4 ± 0.5 |
| C=CC(O)CO.N | 77.2 ± 0.5 | 16.9 ± 0.5 |
| NCC/C=C/O.O | 77.2 ± 0.5 | 13.8 ± 0.5 |
| C=C(O)CCN.O | 79.7 ± 0.5 | 9.3 ± 0.5 |
| CO.NCCC=O | 88.9 ± 0.5 | 18.5 ± 0.5 |
| CCN.O=CCO | 91.3 ± 0.5 | 16.5 ± 0.5 |
| C=O.NCCCO | 100.0 ± 0.5 | 22.1 ± 0.5 |

Reactions of CC(C)(C)C=[OH+]

| product | barrier (kcal/mol) | reaction energy (kcal/mol) |
|---|---|---|
| C[C+](C)C(C)O | 12.0 ± 0.2 | 9.6 ± 0.2 |
| C[C+](C)CCO | 33.3 ± 0.2 | 9.0 ± 0.2 |
| CC1(C)CC1[OH2+] | 60.7 ± 0.2 | 23.4 ± 0.2 |
| CC(C)(C)C#[O+].[H][H] | 81.6 ± 0.2 | 16.5 ± 0.2 |

Reactions of C[C@@H](O)[C@H](O)[C@H]1CO1

| product | barrier (kcal/mol) | reaction energy (kcal/mol) |
|---|---|---|
| C[C@H]1OC[C@@H](O)[C@H]1O | 59.4 ± 0.4 | -18.8 ± 0.3 |
| C[C@@H](O)[C@H](O)CC=O | 62.3 ± 2.0 | -21.0 ± 0.3 |
| CC(=O)[C@@H](O)[C@@H](C)O | 66.0 ± 2.0 | -30.0 ± 0.3 |
| CC(O)/C(O)=C/CO | 68.9 ± 0.3 | -15.0 ± 0.3 |
| C=C[C@H](O)[C@H]1CO1.O | 74.9 ± 0.3 | 17.4 ± 0.3 |
| C/C(O)=C\C1CO1.O | 80.2 ± 0.3 | 11.1 ± 0.3 |
| CC(O)/C=C1/CO1.O | 85.6 ± 0.3 | 23.2 ± 0.3 |
| C1CO1.CC(O)C=O | 87.6 ± 0.3 | 19.4 ± 0.3 |
| CCO.O=CC1CO1 | 103.7 ± 0.3 | 21.3 ± 0.3 |

Reactions of CC#CC[C@@H](O)[C@H](O)c1cccs1

| product | barrier (kcal/mol) | reaction energy (kcal/mol) |
|---|---|---|
| C/C=C1\C[C@H]([C@H](O)c2cccs2)O1 | 77.5 ± 1.0 | -3.8 ± 0.9 |
| CC#CC.O=CC(O)c1cccs1 | 96.4 ± 0.9 | 16.5 ± 0.9 |

Reactions of BC(C)C(N)=C=CN

| product | barrier (kcal/mol) | reaction energy (kcal/mol) |
|---|---|---|
| BC(C)C([NH-])=C=C[NH3+] | 42.4 ± 0.6 | 40.7 ± 0.6 |
| BC(C)C([NH3+])=C=C[NH-] | 43.7 ± 0.6 | 41.0 ± 0.6 |
| BC(C)/C(N)=C/C=N | 47.7 ± 0.6 | -23.8 ± 0.6 |

Reactions of C=C(C)C(C)(P)CC(C)(N)N

| product | barrier (kcal/mol) | reaction energy (kcal/mol) |
|---|---|---|
| C=C(C)C(C)(P)CC(C)=N.N | 58.8 ± 0.8 | 9.1 ± 0.8 |
| C.C=C(C)C(C)(P)CC(=N)N | 81.1 ± 0.8 | 2.2 ± 0.8 |
| C.C#CC(C)(P)CC(C)(N)N | 120.2 ± 0.8 | 30.8 ± 0.8 |

Reactions of C=C(C)C[C@@H](O)[C@@H](O)F

| product | barrier (kcal/mol) | reaction energy (kcal/mol) |
|---|---|---|
| C=C(C)CC(O)C=O.F | 47.3 ± 0.6 | 12.8 ± 0.6 |
| C=C(C)C.O=CC(O)F | 93.5 ± 0.6 | 19.8 ± 0.6 |
| C=C(C)CC=O.OCF | 103.2 ± 0.7 | 23.7 ± 0.6 |

Reactions of C=C(O)C(Br)(CC)N=O

| product | barrier (kcal/mol) | reaction energy (kcal/mol) |
|---|---|---|
| CC/C(Br)=C(/O)CN=O | 21.6 ± 0.7 | -1.8 ± 0.6 |
| Br.C=C(O)/C(=C/C)N=O | 50.0 ± 0.6 | 16.1 ± 0.6 |
| CCC(Br)(N=O)C(C)=O | 62.1 ± 0.6 | -9.7 ± 0.6 |

Reactions of C=C1NC12C[SiH2]2

| product | barrier (kcal/mol) | reaction energy (kcal/mol) |
|---|---|---|
| C=C1[SiH2]CC1=N | 47.6 ± 2.0 | -46.6 ± 0.4 |
| C=C1C[SiH2]C1=N | 64.0 ± 2.0 | -42.4 ± 0.4 |
| C=C/N=C1/C[SiH2]1 | 70.3 ± 0.5 | -18.3 ± 0.4 |